[R]CC(=O)C1CCC1 ([1,3] hydrogen shift): computed barriers for 6 substituents R (gas phase, no zero-point energy; closed-shell steps only; lowest routes found; machine-learned potential)

R = methoxycarbonyl: COC(=O)CC(=O)C1CCC1 → COC(=O)/C=C(/O)C1CCC1

barrier, kJ/mol
CC(=O)C1CCC1 → C=C(O)C1CCC1: 287 ± 1
O=C(Cc1cccs1)C1CCC1 → O/C(=C/c1cccs1)C1CCC1: 269 ± 4
CSCC(=O)C1CCC1 → CS/C=C(/O)C1CCC1: 287 ± 3
O=C(CCF)C1CCC1 → O/C(=C/CF)C1CCC1: 276 ± 3
COC(=O)CC(=O)C1CCC1 → COC(=O)/C=C(/O)C1CCC1: 249 ± 2
N#CCC(=O)C1CCC1 → N#C/C=C(/O)C1CCC1: 257 ± 3